Isomers, calculated energies in kcal/mol (gas phase, no zero-point energy; best shapes found; ±0.7 kcal/mol)

| isomer | energy |
|---|---|
| C/C=C(\OC(=S)Cl)C(=N)F | 0 |
| C/C=C(/OC(=S)Cl)C(=N)F | 3 |
| CC(N[C]F)C(=O)C(=S)Cl | 28 |
| CC1=C2O[C@@H](Cl)S[C@]2(F)N1 | 28 |
| CC1NC(F)=C1OC(=S)Cl | 29 |
| C[C@@H]1N=C(F)[C@@]12O[C@]2(S)Cl | 30 |
| C[C@@H]1[NH+]=C(F)[C@@]1([O-])C(=S)Cl | 45 |
| C[C@@H]1N2[C@@H](F)[C@]12OC(=S)Cl | 47 |

---

| isomer | energy |
|---|---|
| CC/C=C/N=C(\C)C(N)O | 0 |
| CC[C@@H]1C=N[C@@]1(C)[C@H](N)O | 9 |
| C[C@@H](/N=C/C1CC1)[C@H](N)O | 10 |

---

| isomer | energy |
|---|---|
| C=C[SiH2]OCCl | 0 |
| ClCOC1C[SiH2]1 | 49 |
| C=[SiH]COCCl | 54 |
| C[SiH2][CH-]/[O+]=C/Cl | 77 |
| C=[O+][CH-][SiH2]CCl | 80 |

---

| isomer | energy |
|---|---|
| CCCC(O)N(C)C | 0 |
| CCCCON(C)C | 36 |
| CCCCN(C)OC | 38 |
| CCCC[N+](C)(C)[O-] | 47 |
| CCC[CH-][N+](C)(C)O | 87 |

---

| isomer | energy |
|---|---|
| C=C1CCC[C@@]2(CP2)[C@H]1Cl | 0 |
| C=C1CCC/C(=C/P)C1Cl | 6 |
| C=C1CCC[C@@H](C=P)[C@@H]1Cl | 7 |
| C[C@@]12CCC[C@]1(C=P)[C@@H]2Cl | 16 |
| P[C@@H]1C[C@@]23CCC[C@@]12[C@H]3Cl | 35 |
| P[C@@H]1C[C@@]23CCC[C@@]12[C@@H]3Cl | 35 |

---

| isomer | energy |
|---|---|
| CC(CP)ONC(=S)CO | 0 |
| CC(CP)ON/C(S)=C\O | 12 |
| C[C@@H](CP)ON[C@]1(S)CO1 | 24 |

---

| isomer | energy |
|---|---|
| FC1=CC2=CN=CCC12 | 0 |
| F/C1=C/C/C=N\C=C=C1 | 13 |
| FC1=C[C@@H]2C=N[C@H]3C[C@@]123 | 15 |
| F[C@@]12C=C3C=N[C@@H](C1)[C@H]32 | 21 |
| FC1=CC2=C1CCN=C2 | 34 |
| FC1=CC2=C1CC=NC2 | 35 |
| F[C@@]12[C@H]3[C@H]4C[C@@H]1[C@@]32C=N4 | 43 |
| C=C/N=C\C1=CC(F)=C1 | 49 |

---

| isomer | energy |
|---|---|
| CC(Cl)CCF | 0 |
| CCC(F)CCl | 0 |
| CC(CF)CCl | 2 |

---

| isomer | energy |
|---|---|
| CCB1CN=C(C(Cl)=C=N)C1 | 0 |
| C=N/C(CBCC)=C(\Cl)C#N | 3 |
| CC1BCC(C(Cl)=C=N)=NC1 | 8 |
| N=C=C(Cl)C1=NCCCBC1 | 10 |
| C=N/C(=C\BCC)C(Cl)=C=N | 24 |
| CCBC1CN=C1C(Cl)=C=N | 32 |
| CC/B=C/C(=N\C)C(Cl)=C=N | 33 |

---

| isomer | energy |
|---|---|
| CB1CCCC(C)P1 | 0 |
| CB1CCCC(P)C1 | 5 |
| C/C=C/CCB(C)P | 21 |
| C/C=P/B(C)CCC | 23 |
| C/C=P\B(C)CCC | 25 |
| CBCCCC(C)=P | 32 |